Easiest reactions found, calculated (gas phase, electronic energies; reactants and products apart; closed-shell steps only)

# C/C(S)=C(/N)O.ON1C=CN1
* C[C@@](S)(C(=N)O)[C@@H]1CNN1O, barrier 29 ± 1 kcal/mol, ΔE = -41 ± 1 kcal/mol

---

# C=NCC(F)(CCCO)N=C
* C=NCC/N=C(\F)CCCO, barrier 30 ± 1 kcal/mol, ΔE = -5 ± 1 kcal/mol
* C=N/C=C(\CCCO)N=C.F, barrier 47 ± 1 kcal/mol, ΔE = 14 ± 1 kcal/mol
* C=N/C(F)=C/CCO.C=NC, barrier 61 ± 1 kcal/mol, ΔE = 26 ± 1 kcal/mol
* [CH2-][NH+]1C=NC(F)(CCCO)C1, barrier 67 ± 2 kcal/mol, ΔE = 50 ± 1 kcal/mol
* C=CCC(F)(CN=C)N=C.O, barrier 70 ± 1 kcal/mol, ΔE = 12 ± 1 kcal/mol

---

# C/C(N)=C/SN.CCN1CC1
* CCN(C)CC/C(N)=C/SN, barrier 98 ± 1 kcal/mol, ΔE = -26 ± 1 kcal/mol

---

# C=CC1(F)CCOC1=C=O
* O=C1[C@@H]2C[C@]13OCC[C@@]23F, barrier 49 ± 1 kcal/mol, ΔE = 23 ± 1 kcal/mol
* F/C1=C\COC#COCC1, barrier 58 ± 1 kcal/mol, ΔE = 51 ± 1 kcal/mol
* C=C=C(F)CCOC#CO, barrier 88 ± 1 kcal/mol, ΔE = 65 ± 1 kcal/mol

---

# C=C1C([SiH3])N1N(/C=C/O)CC
* CC/N=C/[C@@H](O)CC1=N[C@H]1[SiH3], barrier 24 ± 1 kcal/mol, ΔE = -35 ± 1 kcal/mol
* C=C1C([SiH3])N1N(CC)CC=O, barrier 63 ± 1 kcal/mol, ΔE = -5 ± 1 kcal/mol

---

# CC(=O)C#CC=C=S
* CC1=C=C=CC(=S)O1, barrier 43 ± 1 kcal/mol, ΔE = 29 ± 1 kcal/mol
* CC(O)=C=C=C=C=S, barrier 54 ± 1 kcal/mol, ΔE = 12 ± 1 kcal/mol
* C=C(O)C#CC=C=S, barrier 68 ± 1 kcal/mol, ΔE = 11 ± 1 kcal/mol
* C=C([O-])C=C=CC#[S+], barrier 76 ± 1 kcal/mol, ΔE = 54 ± 2 kcal/mol
* CC(=S)C=C=C=C=O, barrier 86 ± 1 kcal/mol, ΔE = 0 ± 1 kcal/mol
* O=C1C#C[C@@H]2S[C@@H]2C1, barrier 88 ± 2 kcal/mol, ΔE = 16 ± 1 kcal/mol
* O=C1C=C=CC(=S)C1, barrier 108 ± 1 kcal/mol, ΔE = 6 ± 1 kcal/mol

---

# CSC(C)(C)C(C)(C)Cl
* C=C(C)C(C)(C)SC.Cl, barrier 48 ± 1 kcal/mol, ΔE = 17 ± 1 kcal/mol
* C=C(C)SC.CC(C)Cl, barrier 105 ± 1 kcal/mol, ΔE = 19 ± 1 kcal/mol

---

# C=CSC(=O)Cl.PC1=NCC1
* CC(PC1=NCC1)SC(=O)Cl, barrier 38 ± 2 kcal/mol, ΔE = -30 ± 1 kcal/mol
* C=CSC=O.ClPC1=NCC1, barrier 58 ± 1 kcal/mol, ΔE = -10 ± 1 kcal/mol
* O=C(Cl)SCCPC1=NCC1, barrier 62 ± 1 kcal/mol, ΔE = -31 ± 1 kcal/mol